Calculated reactions, lowest barriers found (electronic energies, gas phase; products apart; from a machine-learned potential)

Start: C=C=C(CSC)N=C

| product | barrier (kcal/mol) | reaction energy (kcal/mol) | kind |
|---|---|---|---|
| C=C1CN=C1CSC | 31.8 ± 0.6 | -12.2 ± 0.6 | ring closure (ring of 4) |
| C=CC(=C)N=C.C=S | 36.2 ± 0.6 | 11.6 ± 0.6 |  |
| C#C/C(CSC)=N\C | 42.1 ± 0.6 | -2.4 ± 0.6 | [1,5] hydrogen shift |
| C#N.CC#CCSC | 45.6 ± 0.6 | 1.0 ± 0.6 | loss of hydrogen cyanide |
| C=C1/C(=N/C)C1SC | 66.7 ± 2.1 | 14.0 ± 0.6 |  |